Reactions found by calculation (gas phase, electronic energies; reactants and products apart; closed-shell steps only)

CC1(F)[CH2:1][N:2]1N.CN(N)CF>>CC1(F)[CH-:1][NH+:2]1N.CN(N)CF
broken C1–H3; formed N2–H3
energy change 49 ± 1 kcal/mol, activation energy 56 ± 1 kcal/mol

* * *

FC[C@:1]12SCC[C@H:3]1[CH2:2]2>>FC[CH:1]1SCC[C:3]1=[CH2:2]
broken C1–C2, C3–H4; formed C1–H4
energy change -6 ± 1 kcal/mol, activation energy 64 ± 1 kcal/mol

C1C[C@@H:4]2C[C@:3]2([CH2:2][F:1])S1>>C1C[CH:4]([F:1])C[C:3](=[CH2:2])S1
broken F1–C2, C3–C4; formed F1–C4
energy change -12 ± 1 kcal/mol, activation energy 66 ± 1 kcal/mol

FC[C@]12C[C@H]1[CH2:1][CH2:2][S:3]2>>FC[C@]1([SH:3])C[C@H]1[CH:1]=[CH2:2]
broken C1–H4, C2–S3; formed S3–H4
energy change 17 ± 1 kcal/mol, activation energy 75 ± 2 kcal/mol

FC[C@:1]12[C@H](CC[S:3]1)[CH2:2]2>>FC[C:1]1=[CH:2]C1CC[SH:3]
broken C1–S3, C2–H4; formed S3–H4
energy change 45 ± 1 kcal/mol, activation energy 84 ± 1 kcal/mol

FC[C@@:1]12C[C@@H:2]1[CH2:3][CH2:4][S:5]2>>FC[C:1](C[CH2:2][CH:3]=[CH2:4])=[S:5]
broken C1–C2, C3–H6, C4–S5; formed C2–H6
energy change 11 ± 1 kcal/mol, activation energy 87 ± 1 kcal/mol

* * *

CNNC(N=[CH2:1])=[CH2:2]>>CNNC1=N[CH2:1][CH2:2]1
formed C1–C2
energy change -5 ± 1 kcal/mol, activation energy 34 ± 1 kcal/mol

C=NC(=[CH2:1])[NH:2][NH:3][CH3:4]>>C=NC([CH3:1])=[NH:2].[NH:3]=[CH2:4]
broken N2–N3, C4–H5; formed C1–H5
energy change -11 ± 1 kcal/mol, activation energy 40 ± 1 kcal/mol

C=NC(=[CH2:1])[NH:2]NC>>C=N/C([CH3:1])=[N:2]\NC
broken N2–H3; formed C1–H3
energy change -14 ± 1 kcal/mol, activation energy 57 ± 1 kcal/mol

* * *

CC1CC[BH:1]O1.C[C:2]1=NO[CH:3]1Br>>C[C@H]1CC[B:1]([C@H:3](Br)O/N=[CH:2]/C)O1
broken B1–H4, C2–C3; formed B1–C3, H4–C2
energy change -38 ± 1 kcal/mol, activation energy 63 ± 1 kcal/mol